Calculated reactions, lowest barriers found (electronic energies, gas phase; reactants and products apart; from a machine-learned potential)

reaction, barrier, reaction energy (kcal/mol)
C=CC=C.O=Cc1ccco1 -> O=C[C@@]12CC=CC[C@@H]1C=CO2 | 27.0 ± 0.4 | -22.2 ± 0.5
C=CC=C.O=Cc1ccco1 -> C1=CCC(c2ccco2)OC1 | 28.3 ± 0.4 | -21.6 ± 0.5
C=CC=C.O=Cc1ccco1 -> C=CC(C)C(=O)c1ccco1 | 61.2 ± 0.5 | -26.5 ± 0.4
C=CC=C.O=Cc1ccco1 -> C=CC(=C)C1(C=O)C=CCO1 | 62.2 ± 0.5 | 0.2 ± 0.4
CBC.O=CC1CCC1 -> CB(C)OCC1CCC1 | 3.0 ± 0.6 | -54.8 ± 0.6
CBC.O=CC1CCC1 -> CB(C)C(=O)C1CCC1.[H][H] | 26.9 ± 0.6 | 3.2 ± 0.6
CBC.O=CC1CCC1 -> C[BH-](C)/[O+]=C/C1CCC1 | 65.8 ± 2.1 | -11.1 ± 0.6